Easiest reactions found, calculated (gas phase, no zero-point energy; relative to separate molecules; products apart, ions in contact; ±0.6 kcal/mol)

Start: CC[C@H]1N[C@@H]1Cl.[C-]#[N+]C(=O)F
- CC[C@@H]1[C@@H](Cl)N1[C]/N=C(\O)F: reaction energy 7 kcal/mol; activation energy 30 kcal/mol  (addition)
Start: CCC(C)N/C(C)=N/N
- CCC(C)/N=C(\C)NN: reaction energy 1 kcal/mol; activation energy 44 kcal/mol  ([1,3] hydrogen shift)
- C/C=C/C.CC(=N)NN: reaction energy 19 kcal/mol; activation energy 57 kcal/mol
- C/C(N)=N\N.C=CCC: reaction energy 21 kcal/mol; activation energy 81 kcal/mol
- C.CCC(C)NC#[N+][NH-]: reaction energy 48 kcal/mol; activation energy 81 kcal/mol  (loss of methane)
- C/C=N\C(C)=N\N.CC: reaction energy 22 kcal/mol; activation energy 99 kcal/mol  (loss of ethane)
- C.CC/C=N\C(C)=N\N: reaction energy 20 kcal/mol; activation energy 100 kcal/mol  (loss of methane)
Start: N#CC(=O)OC1BO1
- N#CC(=O)OBC=O: reaction energy -15 kcal/mol; activation energy 31 kcal/mol
Start: C/C=C(\CC)C(Cl)NCC
- C/C=C(/C=[NH+]/CC)CC.[Cl-]: reaction energy -1 kcal/mol; activation energy 15 kcal/mol  (dissociation)
- CC/N=C/C(Cl)(CC)CC: reaction energy -4 kcal/mol; activation energy 63 kcal/mol